Computed reactions, easiest found (gas phase, electronic energies; relative to separate molecules; ±0.6 kcal/mol)

BO.FC(F)(F)C1CS1
  FC(F)(F)C1CS[BH2-][OH+]1   ΔE 0.7 kcal/mol   barrier 42.6 kcal/mol
  CC(SBO)C(F)(F)F   ΔE -49.3 kcal/mol   barrier 45.4 kcal/mol
  OBSCCC(F)(F)F   ΔE -50.4 kcal/mol   barrier 47.4 kcal/mol
  BOCC(S)C(F)(F)F   ΔE -10.6 kcal/mol   barrier 52.3 kcal/mol
  BOC(CS)C(F)(F)F   ΔE -11.8 kcal/mol   barrier 57.7 kcal/mol